Calculated barriers (electronic energies, gas phase; machine-learned potential, ±0.02 eV)

ClC1=C(Br)[CH:1](Cl)[O:2]1>>ClC(/C(Br)=[CH:1]/Cl)=[O:2]
broken C1-O2
activation energy 0.81 eV

Cl[C:1]1=C(Br)[CH:2]([Cl:3])O1>>Cl[C:1]1([Cl:3])O[CH:2]=C1Br
broken C2-Cl3; formed C1-Cl3
activation energy 2.78 eV

ClC1=[C:1](Br)[CH:2](Cl)O1>>ClC1=[O+][C-:2](Cl)[CH:1]1Br
broken C2-H3; formed C1-H3
activation energy 2.93 eV

Cl[C:1]1=[C:2](Br)[CH:3](Cl)[O:4]1>>Cl[C:1]#[C:2]Br.Cl[CH:3]=[O:4]
broken C1-O4, C2-C3
activation energy 3.20 eV

Cl[C:1]1=[C:2](Br)[CH:3]([Cl:4])O1>>Cl[C@@:1]12O[C@@H:3]1[C@:2]2(Br)[Cl:4]
broken C3-Cl4; formed C1-C3, C2-Cl4
activation energy 3.39 eV